Computed reactions, easiest found (electronic energies, gas phase; reactants and products apart; closed-shell steps only; from a machine-learned potential)

Start: O=C1NCC1=S.OCCC(F)Cl

| product | barrier (kcal/mol) | reaction energy (kcal/mol) |
|---|---|---|
| NCC(=S)C(=O)OCCC(F)Cl | 34.2 ± 0.8 | -26.2 ± 0.8 |
| OC1=[NH+]C[C@@]1([S-])OCC[C@@H](F)Cl | 36.2 ± 0.8 | 9.6 ± 0.8 |
| OCCC(F)(Cl)SC1=C(O)NC1 | 65.6 ± 2.2 | 2.5 ± 0.8 |

Start: CN(C)CC(F)(F)N(C)C

| product | barrier (kcal/mol) | reaction energy (kcal/mol) |
|---|---|---|
| CN(C)C=C(F)F.CNC | 71.6 ± 0.7 | 37.5 ± 0.7 |